Calculated reactions and barriers (gas phase, electronic energies; products apart, ions in contact; closed-shell steps only)

COC(=[S:1])[O:2][C:3](=O)CN>>COC([S:1][C:3](=O)CN)=[O:2]
broken O2–C3; formed S1–C3
activation energy 14.7 ± 0.6 kcal/mol; ΔE -7.5 ± 0.6 kcal/mol

CO[C:1](OC(=O)C[NH2:3])=[S:2]>>CO[C:1]1([SH:2])OC(=O)C[NH:3]1
broken N3–H4; formed C1–N3, S2–H4
activation energy 30.9 ± 0.6 kcal/mol; ΔE -2.2 ± 0.6 kcal/mol

COC(=[S:1])[O:2][C:3](=O)[CH2:4]N>>COC([SH:1])=[O:2].N[CH:4]=[C:3]=O
broken O2–C3, C4–H5; formed S1–H5
activation energy 37.7 ± 0.6 kcal/mol; ΔE 24.9 ± 0.6 kcal/mol

CC(C)=N[C:2](C)(C#[CH:1])[N:3]=C=[O:4]>>CC(C)=N[C:2](C)=C=[CH:1][O:4]C#[N:3]
broken C2–N3; formed C1–O4
activation energy 36.8 ± 0.8 kcal/mol; ΔE 19.4 ± 0.8 kcal/mol

C#C[C:1](C)(N=C(C)[CH3:3])[N:2]=C=O>>C#C/[C:1](C)=N/C(C)=[CH2:3].O=C=[NH:2]
broken C1–N2, C3–H4; formed N2–H4
activation energy 48.5 ± 0.8 kcal/mol; ΔE 14.3 ± 0.8 kcal/mol

C#[C:1][C:2](C)(N=C(C)C)N=[C:3]=O>>C#[C:1][C:3](=O)/N=[C:2](\C)N=C(C)C
broken C1–C2; formed C1–C3
activation energy 63.5 ± 0.8 kcal/mol; ΔE 3.1 ± 0.8 kcal/mol

CC(C)=[N:5][C:3](C)(N=[C:4]=O)[C:2]#[CH:1]>>CC(C)=[N:5][C:2]1=[CH:1][C:4](=O)N=[C:3]1C
broken C3–N5; formed C1–C4, C2–N5
activation energy 76.7 ± 2.1 kcal/mol; ΔE -30.3 ± 0.8 kcal/mol

CC(C)=N[C:3](N=C=O)([C:2]#[CH:1])[CH3:4]>>CC(C)=N[C:3]1(N=C=O)[CH:1]=[C:2]1[CH3:4]
broken C3–C4; formed C1–C3, C2–C4
activation energy 78.8 ± 0.9 kcal/mol; ΔE 7.6 ± 0.8 kcal/mol

C#C[CH2:3][CH2:1][OH+:2]C(C)(C)C>>C#C[CH:3]=[CH2:1].CC(C)(C)[OH2+:2]
broken C1–O2, C3–H4; formed O2–H4
activation energy 46.9 ± 0.4 kcal/mol; ΔE 10.1 ± 0.4 kcal/mol

CC(=C(C=[CH2:1])ON)[CH3:2]>>CC(/C(=C\[CH3:1])ON)=[CH2:2]
broken C2–H3; formed C1–H3
activation energy 38.8 ± 0.6 kcal/mol; ΔE -0.2 ± 0.6 kcal/mol

O=[C:1]1C=C[C@@:2]12O[C@@H]2S>>O=[C:1]=C/C=[C:2]1/OC1S
broken C1–C2
activation energy 30.7 ± 0.6 kcal/mol; ΔE 5.8 ± 0.6 kcal/mol

O=C1C=C[C@@]12[O:1][C@@H:2]2[SH:3]>>O=C1C=CC1([OH:1])[CH:2]=[S:3]
broken O1–C2, S3–H4; formed O1–H4
activation energy 37.9 ± 0.6 kcal/mol; ΔE -16.4 ± 0.6 kcal/mol

O=C1C=C[C@@:1]12[O:2][C@@H:3]2[SH:4]>>O=C1C=C[C:1]1([CH:3]=[O:2])[SH:4]
broken C1–O2, C3–S4; formed C1–S4
activation energy 44.7 ± 0.7 kcal/mol; ΔE -21.2 ± 0.6 kcal/mol

O=C1[CH:1]=C[C@@:2]12O[C@@H:3]2[SH:4]>>O=C1[CH2:1]C=[C:2]1O[CH:3]=[S:4]
broken C2–C3, S4–H5; formed C1–H5
activation energy 53.0 ± 0.6 kcal/mol; ΔE -15.0 ± 0.6 kcal/mol

C[C:3]1([CH:2](F)C(C#N)=[CH2:1])C[CH2:4]1>>C[C:3]1=[CH:4]C1.N#C/C([CH3:1])=[CH:2]/F
broken C2–C3, C4–H5; formed C1–H5
activation energy 73.8 ± 0.7 kcal/mol; ΔE 49.6 ± 0.7 kcal/mol

C=C(C(F)C1([CH3:3])CC1)[C:1]#[N:2]>>C=C1C(F)C2(CC2)[CH2:3][C:1]1=[NH:2]
broken C3–H4; formed C1–C3, N2–H4
activation energy 96.6 ± 0.7 kcal/mol; ΔE 1.5 ± 0.7 kcal/mol

N#C[C:2](C(F)C1([CH3:3])CC1)=[CH2:1]>>N#C[C@@H:2]1[C@@H](F)C2(CC2)[CH2:3][CH2:1]1
broken C3–H4; formed C1–C3, C2–H4
activation energy 102.8 ± 0.7 kcal/mol; ΔE -14.3 ± 0.7 kcal/mol